Computed activation energies (gas phase, electronic energies; closed-shell steps only)

C=CCOC(=O)CP(=O)(O)O

| product | barrier (kJ/mol) | kind |
|---|---|---|
| C=CCO/C(O)=C/P(=O)(O)O | 214 ± 3 |  |
| C=CCOP(=O)(O)CC(=O)O | 261 ± 3 |  |
| C=CCOP1(O)(O)CC(=O)O1 | 305 ± 3 |  |

---

C=CCC(=O)OCO

| product | barrier (kJ/mol) | kind |
|---|---|---|
| C=CCC(=O)O.C=O | 100 ± 1 | loss of formaldehyde |
| C=C/C=C(/O)OCO | 291 ± 1 | [1,3] hydrogen shift |
| OCOC1C=CCO1 | 345 ± 2 |  |

---

CC(=O)OCC(=O)OCc1ccncc1

| product | barrier (kJ/mol) | kind |
|---|---|---|
| C=C1C=CN=CC1OC(=O)COC(C)=O | 281 ± 4 | [3,3] sigmatropic shift |
| CC(=O)O/C=C1/OCC2(C=CN=CC2)O1 | 315 ± 4 |  |
| C=C=O.O=C(CO)OCc1ccncc1 | 325 ± 4 | loss of ketene |

---

O=C(COS(=O)(=O)O)OCF

| product | barrier (kJ/mol) | kind |
|---|---|---|
| O=C1COS(=O)(=O)O1.OCF | 175 ± 3 |  |
| O=S(=O)(O)O/C=C(/O)OCF | 321 ± 3 | [1,3] hydrogen shift |
| O=C=COS(=O)(=O)O.OCF | 336 ± 3 |  |
| O=C1COS(=O)(O)(OCF)O1 | 360 ± 3 |  |